Calculated reaction path (gas phase, electronic energies; from a machine-learned potential, ±0.6 kcal/mol)

C[C@@H]1O[C@H](NO)O[Si@H](C)S1 → CC=O.C[SiH]([S-])O/C=[NH+]/O (retro-[4+2] cycloaddition)

21
reactant, positions in Å
C 2.110 1.779 0.752
C 1.063 0.986 0.013
O -0.080 0.900 0.833
C -1.265 0.515 0.154
N -2.380 0.701 1.027
O -2.381 2.040 1.494
O -1.241 -0.829 -0.184
Si -0.065 -1.409 -1.188
C -0.129 -3.247 -1.207
S 1.762 -0.679 -0.395
H 1.724 2.775 0.969
H 2.356 1.281 1.687
H 3.011 1.868 0.150
H 0.795 1.471 -0.931
H -1.385 1.155 -0.726
H -2.249 0.095 1.832
H -1.484 2.198 1.819
H -0.294 -0.821 -2.523
H 0.043 -3.653 -0.213
H 0.632 -3.643 -1.880
H -1.103 -3.583 -1.560

21
transition state, 28.9 kcal/mol above the reactant
C 2.291 1.859 0.862
C 1.077 1.365 0.126
O -0.034 1.373 0.747
C -1.704 0.146 0.123
N -2.405 0.483 1.191
O -2.569 1.845 1.364
O -1.236 -1.034 0.029
Si 0.078 -1.390 -1.087
C -0.140 -3.195 -1.401
S 1.814 -0.781 -0.233
H 2.173 2.935 1.011
H 2.351 1.379 1.836
H 3.202 1.672 0.299
H 1.073 1.562 -0.952
H -1.761 0.814 -0.729
H -2.220 -0.022 2.047
H -1.645 2.166 1.326
H -0.377 -0.574 -2.240
H 0.019 -3.759 -0.483
H 0.589 -3.535 -2.136
H -1.140 -3.410 -1.780

21
product, 16.9 kcal/mol relative to the reactant
C 2.276 1.474 1.509
C 0.913 1.889 1.094
O -0.091 1.674 1.753
C -1.657 0.224 -0.513
N -2.528 0.577 0.388
O -2.577 1.873 0.835
O -1.558 -0.974 -0.902
Si -0.078 -1.448 -1.871
C 0.295 -3.049 -1.015
S 1.217 0.077 -1.790
H 2.917 2.355 1.559
H 2.252 0.965 2.468
H 2.676 0.822 0.731
H 0.837 2.419 0.135
H -0.991 0.992 -0.904
H -3.153 -0.075 0.840
H -1.706 1.983 1.290
H -0.753 -1.741 -3.153
H 0.628 -2.870 0.007
H 1.097 -3.566 -1.542
H -0.579 -3.702 -0.996

Changing bonds at start, saddle and product (Å; atoms numbered as listed): C2–S10 1.85, 2.30, 3.42; O3–C4 1.42, 2.16, 3.11


CO/N=C1\C=COC1 → CONc1ccoc1 ([1,3] hydrogen shift)

15
reactant, positions in Å
C -1.215 -2.489 1.101
O -0.774 -1.144 1.044
N -0.193 -0.934 -0.217
C 0.213 0.274 -0.316
C 0.179 1.389 0.608
C 0.764 2.419 -0.025
O 1.202 2.164 -1.280
C 0.873 0.790 -1.572
H -1.670 -2.608 2.080
H -1.949 -2.688 0.321
H -0.376 -3.176 0.994
H -0.229 1.386 1.600
H 0.940 3.426 0.316
H 0.205 0.774 -2.429
H 1.793 0.261 -1.813

15
transition state, 71.9 kcal/mol above the reactant
C -1.088 -2.586 0.716
O -0.155 -1.535 0.924
N -0.130 -0.740 -0.235
C 0.321 0.504 -0.034
C 0.018 1.693 0.692
C 0.341 2.673 -0.199
O 0.918 2.251 -1.346
C 1.030 0.838 -1.212
H -1.053 -3.196 1.613
H -2.092 -2.189 0.570
H -0.800 -3.181 -0.151
H -0.502 1.825 1.624
H 0.147 3.731 -0.148
H 0.467 -0.517 -1.471
H 2.062 0.522 -1.310

15
product, 4.4 kcal/mol relative to the reactant
C -0.967 -2.149 1.229
O 0.205 -1.497 0.773
N -0.056 -0.988 -0.546
C 0.298 0.375 -0.578
C -0.319 1.413 0.194
C 0.248 2.566 -0.229
O 1.160 2.333 -1.208
C 1.192 0.984 -1.396
H -0.743 -2.474 2.242
H -1.816 -1.465 1.237
H -1.207 -3.013 0.609
H -1.071 1.301 0.953
H 0.117 3.595 0.053
H 0.570 -1.511 -1.149
H 1.868 0.622 -2.149

Bond lengths, start to saddle to product (Å; atoms in order): C8–H14 1.09, 1.49, 2.58; N3–H14 2.82, 1.39, 1.01